Loss of carbon dioxide, calculated (gas phase, electronic energies; products apart, ions in contact; closed-shell steps only; machine-learned potential)

barrier, reaction energy in kJ/mol
[BH3-]C(C#[O+])CC(=O)O → O=C=O.[BH3-]C(C)C#[O+]: 335 ± 2, -18 ± 2
N#Cc1ccc(-c2cc(CC(=O)O)on2)cc1 → Cc1cc(-c2ccc(C#N)cc2)no1.O=C=O: 323 ± 5, -33 ± 5
CN(C)c1cc(CC(=O)O)no1 → Cc1cc(N(C)C)on1.O=C=O: 316 ± 4, -29 ± 4
O=C(O)c1ccno1 → O=C=O.c1cnoc1: 303 ± 2, -28 ± 2
Cc1cc(CC(=O)O)no1 → Cc1cc(C)on1.O=C=O: 318 ± 3, -29 ± 3
COC(=O)c1cc(CC(=O)O)no1 → COC(=O)c1cc(C)no1.O=C=O: 319 ± 4, -27 ± 4
O/N=C(\CC(O)=[OH+])C1CC1 → C/C(=N\[OH2+])C1CC1.O=C=O: 370 ± 3, 8 ± 3
O=C(O)c1cc(-c2ccc(Cl)cc2)no1 → Clc1ccc(-c2ccon2)cc1.O=C=O: 304 ± 4, -28 ± 4
C=Cc1cc(C(=O)O)on1 → C=Cc1ccon1.O=C=O: 309 ± 3, -28 ± 3
NC(=O)CCC(=O)O → CCC(N)=O.O=C=O: 324 ± 2, -14 ± 2
CC(=O)Nc1cc(C(=O)O)on1 → CC(=O)Nc1ccon1.O=C=O: 302 ± 4, -29 ± 4
NC(=O)CC(=O)O → C=C(N)O.O=C=O: 122 ± 2, 78 ± 2